Lowest calculated barriers found (gas phase, electronic energies; relative to separate molecules; products apart, ions in contact; closed-shell steps only)

Reactions of C#CN(C)C(C)(C=S)NO

| product | barrier (kcal/mol) | reaction energy (kcal/mol) |
|---|---|---|
| CN=C=CS/C=C(\C)NO | 20.8 ± 0.7 | -19.5 ± 0.7 |
| C/C(C=S)=N\O.C=C=NC | 29.5 ± 0.7 | -15.0 ± 0.7 |
| C=C(C=S)NO.C=C=NC | 33.9 ± 0.7 | -1.5 ± 0.7 |
| C/C(C=S)=[NH+]\[O-].C=C=NC | 48.8 ± 0.8 | -9.1 ± 0.7 |
| C#CN=C.CC(=N)C=S.O | 57.8 ± 2.1 | -11.1 ± 0.7 |

* * *

Reactions of [O-]C(F)C(F)F

| product | barrier (kcal/mol) | reaction energy (kcal/mol) |
|---|---|---|
| O=CC(F)F.[F-] | 18.7 ± 0.4 | +14.1 ± 0.4 |
| F[C@@H]1O[C@H]1F.[F-] | 40.7 ± 0.4 | +29.4 ± 0.4 |
| OC(F)[C-](F)F | 46.7 ± 0.5 | +34.2 ± 0.4 |
| O=C(F)CF.[F-] | 66.3 ± 0.4 | -4.4 ± 0.4 |

* * *

Reactions of OCC1=NCC=N1

| product | barrier (kcal/mol) | reaction energy (kcal/mol) |
|---|---|---|
| OCc1ncc[nH]1 | 37.9 ± 0.5 | -14.2 ± 0.5 |
| C1=NC2(CO2)NC1 | 52.3 ± 0.5 | +22.8 ± 0.5 |
| [C-]#[N+]/C(CO)=N\C | 79.3 ± 0.5 | +25.7 ± 0.5 |
| O/C=C1\N=CCN1 | 79.9 ± 0.5 | +9.7 ± 0.5 |

* * *

Reactions of CC#C/C=N/CC(=O)O

| product | barrier (kcal/mol) | reaction energy (kcal/mol) |
|---|---|---|
| C=NCC#CC.O=C=O | 56.6 ± 0.6 | -2.0 ± 0.6 |
| C=C=C=CNCC(=O)O | 62.1 ± 0.7 | +9.9 ± 0.6 |
| CC#C/C=N/C=C(O)O | 70.3 ± 0.6 | +15.9 ± 0.6 |
| CC=C=C/N=C/C(=O)O | 82.9 ± 0.7 | +4.3 ± 0.6 |
| C=NC=C=C(C)C(=O)O | 91.6 ± 0.7 | +1.4 ± 0.6 |

* * *

Reactions of C=NCB(O)O.S

| product | barrier (kcal/mol) | reaction energy (kcal/mol) |
|---|---|---|
| C=[NH+]C[B-](O)(O)S | 20.5 ± 0.5 | +9.7 ± 0.5 |
| C=NC[B-](O)([OH2+])S | 33.7 ± 0.5 | +14.1 ± 0.5 |

* * *

Reactions of N[C@@H]1C[C@]1(Br)C#CCl

| product | barrier (kcal/mol) | reaction energy (kcal/mol) |
|---|---|---|
| N=CCC(Br)=C=CCl | 28.7 ± 0.6 | -16.8 ± 0.6 |
| NC/C=C(/Br)C#CCl | 54.0 ± 0.6 | -7.5 ± 0.6 |

* * *

Reactions of C=CC=C.C=NC[SiH3]

| product | barrier (kcal/mol) | reaction energy (kcal/mol) |
|---|---|---|
| C=CCCC/N=C/[SiH3] | 31.2 ± 0.6 | -21.1 ± 0.6 |
| C=NC[SiH2]C/C=C\C | 31.8 ± 0.6 | -31.1 ± 0.6 |
| C=CC(C)C/N=C/[SiH3] | 32.2 ± 0.6 | -22.1 ± 0.6 |
| C=C=CCCNC[SiH3] | 46.1 ± 0.6 | -4.0 ± 0.6 |

* * *

Reactions of C1=C2CCN(C1)C2

| product | barrier (kcal/mol) | reaction energy (kcal/mol) |
|---|---|---|
| C=CC12CCN1C2 | 32.6 ± 2.1 | -21.2 ± 0.5 |